Substituent effects on [R]CC#N with imidazole (addition), computed (gas phase, electronic energies; relative to separate molecules; lowest routes found; ±0.03 eV)

R = 2-furyl: N#CCc1ccco1.c1c[nH]cn1 → N=C(Cc1ccco1)C1C=NC=N1

| R | barrier (eV) | reaction energy (eV) |
|---|---|---|
| dihydroxyboryl | 1.56 | +0.40 |
| fluoromethyl | 1.96 | +0.41 |
| 4-pyridyl | 2.00 | +0.36 |
| phenyl | 1.99 | +0.36 |
| mercapto | 1.95 | +0.27 |
| H | 2.00 | +0.49 |
| 2-furyl | 1.99 | +0.34 |
| ethynyl | 1.98 | +0.27 |
| cyano | 1.98 | +0.19 |
| acetoxy | 2.06 | +0.21 |
| methylthio | 1.95 | +0.32 |